Lowest calculated barriers found (electronic energies, gas phase; products apart; from a machine-learned potential)

reactant: C=CCC(C)(S)[SiH2]CCl
product: C=CC.CC(=S)[SiH2]CCl
barrier: 152 ± 3 kJ/mol
reaction energy: +84 ± 3 kJ/mol

reactant: C=CCC(C)(S)[SiH2]CCl
product: C[C@H]1C[C@](C)([SiH2]CCl)S1
barrier: 200 ± 9 kJ/mol
reaction energy: -31 ± 3 kJ/mol

reactant: C=CCC(C)(S)[SiH2]CCl
product: C=CC[C@](C)(S)[Si@@H](C)Cl
barrier: 241 ± 3 kJ/mol
reaction energy: -190 ± 3 kJ/mol

reactant: C=CCC(C)(S)[SiH2]CCl
product: C[C@H]1C[C@@](C)(S)[Si@@H]1CCl
barrier: 263 ± 3 kJ/mol
reaction energy: -29 ± 3 kJ/mol

reactant: C=CCC(C)(S)[SiH2]CCl
product: C=CCC(=C)[SiH2]CCl.S
barrier: 279 ± 3 kJ/mol
reaction energy: +88 ± 3 kJ/mol

reactant: C=CCC(C)(S)[SiH2]CCl
product: C/C(S)=[SiH]/CCl.C=CC
barrier: 288 ± 3 kJ/mol
reaction energy: +170 ± 3 kJ/mol

reactant: C=CCC(C)(S)[SiH2]CCl
product: C=CCC(C)(S)[SiH]=C.Cl
barrier: 329 ± 9 kJ/mol
reaction energy: +148 ± 3 kJ/mol